Retro-[4+2] cycloaddition, calculated reaction energy and barrier (gas phase, electronic energies; products apart; closed-shell steps only; from a machine-learned potential)

(reaction energy, barrier; kcal/mol)
CCC1=N[C@@H]2C[C@H]1CO2>>C=O.CCC1=CCC=N1  20.4 ± 0.6  35.9 ± 0.6
CC[C@@H]1C=C=CO[C@@H]1C>>C#C/C=C/CC.CC=O  -1.7 ± 0.4  34.8 ± 0.4
CC1CN(N)C(N)=CN1>>C=CC.N=C/C(N)=N/N  14.4 ± 0.7  48.2 ± 0.7
BC(N)C1=NOC(=C=C)CS1>>BC(N)C(=S)N=O.C=C=C=C  56.9 ± 2.2  65.8 ± 2.2
CC1=C=C(C=S)N=CO1>>C#N.CC(=O)C#CC=S  -4.0 ± 0.7  26.0 ± 0.7
C[C@@]1(F)CC=C2[C@@H](C1)[C@@]2(N)Cl>>C=C(C)F.C=CC1=CC1(N)Cl  41.7 ± 0.8  69.8 ± 0.8